Calculated reactions, lowest barriers found (gas phase, electronic energies; relative to separate molecules; products apart, ions in contact; closed-shell steps only)

Start: OC(=S)C1(F)CCOO1

| product | barrier (eV) | reaction energy (eV) |
|---|---|---|
| O=C(S)C1(F)CCOO1 | 1.31 ± 0.03 | -0.19 ± 0.03 |
| O=C(F)CC[O-].OC#[S+] | 1.52 ± 0.09 | 0.91 ± 0.09 |
| CC=O.O=C(F)C(O)=S | 1.54 ± 0.03 | -2.14 ± 0.03 |
| O=C(F)CCOC(O)=S | 1.90 ± 0.11 | -3.20 ± 0.03 |

Start: CC1=C(Cl)PC1.SC1(S)NS1

| product | barrier (eV) | reaction energy (eV) |
|---|---|---|
| C[C@H]1CP[C@]1(Cl)S[C@]1(S)NS1 | 1.83 ± 0.09 | -0.92 ± 0.03 |

Start: C1SP2CNN12.C=CCSC=S

| product | barrier (eV) | reaction energy (eV) |
|---|---|---|
| S=CSCCCN1CP2SCN12 | 1.99 ± 0.04 | -1.02 ± 0.04 |

Start: C1=COCOC=1.CC(CN)N=O

| product | barrier (eV) | reaction energy (eV) |
|---|---|---|
| CC(C[NH2+]C1=COCO[CH-]1)N=O | 0.96 ± 0.04 | 0.32 ± 0.04 |

Start: CC[C@](O)(F)[C@H](C)C=O

| product | barrier (eV) | reaction energy (eV) |
|---|---|---|
| C/C=C\O.CCC(=O)F | 1.63 ± 0.03 | 0.65 ± 0.03 |
| CCC(=O)C(C)C=O.F | 1.84 ± 0.03 | 0.48 ± 0.03 |
| C/C=C(/O)C(C)C=O.F | 2.40 ± 0.03 | 0.98 ± 0.03 |
| CC[C@@]1(F)O[C@@H](O)[C@H]1C | 2.44 ± 0.03 | 0.51 ± 0.03 |
| CCC(O)(F)/C(C)=C/O | 3.21 ± 0.03 | 0.36 ± 0.03 |
| C/C=C(\F)C(C)C=O.O | 3.44 ± 0.03 | 1.06 ± 0.03 |
| C=CC(O)(F)CC.C=O | 3.68 ± 0.03 | 1.50 ± 0.03 |
| CCC(=O)F.CCC=O | 3.76 ± 0.03 | 0.28 ± 0.03 |
| CC.CC(C=O)C(=O)F | 3.84 ± 0.03 | 0.42 ± 0.03 |

Start: CCS/C=C(\Cl)C/C=C\Cl

| product | barrier (eV) | reaction energy (eV) |
|---|---|---|
| C=C.S=CC(Cl)C/C=C\Cl | 2.24 ± 0.03 | 1.21 ± 0.03 |
| CCS[C@H]1[C@@H](Cl)[C@H]2C[C@@]12Cl | 2.75 ± 0.09 | 0.52 ± 0.03 |
| CCS[C@H]1[C@H](Cl)[C@@H]2C[C@@]21Cl | 2.88 ± 0.09 | 0.53 ± 0.03 |
| CCSC=C=C/C=C\Cl.Cl | 3.08 ± 0.03 | 1.22 ± 0.03 |
| CCS[C@H]1[C@]2(CCl)C[C@]12Cl | 3.19 ± 0.03 | 1.24 ± 0.03 |
| C=CCCl.CCSC#CCl | 3.42 ± 0.03 | 2.06 ± 0.03 |

Start: C=C[C@](Cl)(Br)[C@@H](F)CC

| product | barrier (eV) | reaction energy (eV) |
|---|---|---|
| Br.C=C/C(Cl)=C(/F)CC | 2.15 ± 0.09 | 0.59 ± 0.03 |
| C=CC(Cl)(Br)/C=C/C.F | 2.74 ± 0.03 | 0.56 ± 0.03 |
| C=C=C(Br)C(F)CC.Cl | 2.78 ± 0.09 | 1.17 ± 0.03 |
| C=CC(Cl)(Br)/C=C\C.F | 3.03 ± 0.03 | 0.71 ± 0.03 |
| C[C@@H]1CC[C@H](F)[C@@]1(Cl)Br | 4.25 ± 0.03 | -0.80 ± 0.03 |
| F[C@H]1CCCC[C@]1(Cl)Br | 4.33 ± 0.03 | -1.05 ± 0.03 |
| C[C@@H]1CC[C@](Cl)(Br)[C@H]1F | 4.64 ± 0.03 | -0.68 ± 0.03 |

Start: C[C@H]1[C@H](Br)[C@H]2C(=C=N)[C@H](O)[C@@H]12

| product | barrier (eV) | reaction energy (eV) |
|---|---|---|
| C[C@H]1[C@H](Br)[C@@H](C#CN)[C@H]1C=O | 1.72 ± 0.03 | -0.25 ± 0.03 |
| C[C@H]1[C@H](Br)[C@@H](C=C=N)[C@H]1C=O | 2.61 ± 0.03 | -0.76 ± 0.03 |
| C[C@H]1C(Br)=C[C@H]1[C@@H](O)C=C=N | 3.03 ± 0.04 | -0.17 ± 0.03 |

Start: CSC=C=S.NC1=C2CC12S

| product | barrier (eV) | reaction energy (eV) |
|---|---|---|
| CS/C=C1/SC12CC(S)=C2N | -0.15 ± 0.03 | -2.96 ± 0.03 |

Start: CC1=C(N)C(=O)NCO1

| product | barrier (eV) | reaction energy (eV) |
|---|---|---|
| CC1=C(N)C(O)=NCO1 | 2.06 ± 0.03 | 0.47 ± 0.03 |
| CC1OC=[NH+]C([O-])=C1N | 2.76 ± 0.03 | 1.53 ± 0.03 |
| C=C=C(N)C(=O)NCO | 3.75 ± 0.03 | 1.11 ± 0.03 |
| CC(=C=N)OCN[C]O | 3.82 ± 0.03 | 3.26 ± 0.03 |

Start: COC(=C=CCl)CN

| product | barrier (eV) | reaction energy (eV) |
|---|---|---|
| C#C/C(=C/N)OC.Cl | 1.79 ± 0.02 | 0.50 ± 0.02 |
| C#C/C(=C\N)OC.Cl | 2.00 ± 0.02 | 0.57 ± 0.02 |
| C=O.NCC#CCCl | 2.34 ± 0.02 | 0.59 ± 0.02 |
| C=N.COC#CCCl | 2.64 ± 0.03 | 1.47 ± 0.02 |
| C=C(C#CCl)OC.N | 2.75 ± 0.03 | 0.84 ± 0.02 |
| C/C(=C\Cl)C(=O)CN | 2.78 ± 0.02 | -1.72 ± 0.02 |

Start: CONCCO.NC(Cl)C(=O)O

| product | barrier (eV) | reaction energy (eV) |
|---|---|---|
| CON(CCO)C(=O)C(N)Cl.O | 1.73 ± 0.04 | -0.01 ± 0.04 |